Calculated reactions (gas phase, no zero-point energy; relative to separate molecules; closed-shell steps only; machine-learned potential)

**CCPCC(S)C#CC(C)C**
- CC(C)C#CC=S.CCPC: barrier 77.5 ± 0.8 kcal/mol
- CCPSC(C)C#CC(C)C: barrier 82.2 ± 0.8 kcal/mol
- C.C=PCC(S)C#CC(C)C: barrier 91.4 ± 2.2 kcal/mol
- CCP[C@@H]1/C(=C/C(C)C)[C@H]1S: barrier 104.6 ± 0.8 kcal/mol
**C[S+]([BH2-]C12CC1C2)/C(S)=C\F**
- B[C@]12C[C@H]1C2.C[SH+]/C([S-])=C\F: barrier 47.9 ± 0.8 kcal/mol
- C[S+]([BH2-]C12CC1C2)C(=S)CF: barrier 55.8 ± 0.8 kcal/mol
**C=NC(=S)SN.CC(=N)[SiH3]**
- C/C([SiH3])=[NH+]/C/N=C(\[S-])SN: barrier 8.8 ± 0.7 kcal/mol
- C/N=C(/SN)S[SiH2]C(C)=N: barrier 18.9 ± 0.7 kcal/mol
- CC(=N)[SiH2]C/N=C(\S)SN: barrier 27.1 ± 0.8 kcal/mol